Calculated relative energies of isomers, kJ/mol (gas phase, electronic energies; best shapes found; machine-learned potential, ±3 kJ/mol)

| isomer | energy |
|---|---|
| C=C(C)/C=C/OC[Si](C)(C)C | 0 |
| C=C/C=C\COC[Si](C)(C)C | 35 |
| C[Si](C)(C)CO/C=C/C1CC1 | 54 |

---

| isomer | energy |
|---|---|
| CO[Si-](C)(C)(O)/C=C/C=O | 0 |
| C[Si-](C)(C)(/C=C/C=O)OO | 345 |
| C[Si](C)(C)/C=C/C([O-])OO | 359 |

---

| isomer | energy |
|---|---|
| CPC/C=C(/C)C(C)=O | 0 |
| C=CC(C)(PC)C(C)=O | 9 |
| C=C/C(C)=C(/C)OPC | 19 |

---

| isomer | energy |
|---|---|
| CO/C=C\[SiH2]Oc1ccccc1 | 0 |
| [SiH3]/C=C\OCOc1ccccc1 | 143 |
| [SiH2]=CCOCOc1ccccc1 | 235 |

---

| isomer | energy |
|---|---|
| CC(=O)C(C=O)N=C=O | 0 |
| O=C=NC1COCC1=O | 21 |
| O=C1N=C2COCC2O1 | 41 |
| O=c1[nH]c2c(o1)COC2 | 48 |
| O=C=NC1=C(O)COC1 | 53 |
| O=C=NC1=C([O-])C[OH+]C1 | 276 |

---

| isomer | energy |
|---|---|
| CC(C)(C)OC1=[NH+]C(=O)C(O)=C1 | 0 |
| CC(C)(C)OC1=[NH+]C(=O)C(=O)C1 | 30 |
| CC(C)(C)OC1=CC(=[OH+])C(O)=N1 | 61 |

---

| isomer | energy |
|---|---|
| C=CCC(=C)C(=N)F | 0 |
| N=C(F)[C@@]12CC[C@@H]1C2 | 41 |
| FC1=C2CCC(C2)N1 | 163 |

---

| isomer | energy |
|---|---|
| CCO[C@@]1(Cl)C(=O)C(=O)[C@H]1N | 0 |
| CCOC(Cl)(C=N)C(=O)C=O | 0 |
| CCO/C(Cl)=C(\O)C(=O)C=N | 0 |

---

| isomer | energy |
|---|---|
| C[C@H]1C=NO[C@H]1NC=O | 0 |
| C[C@@H]1[C@@H]2N=CO[C@H]1NO2 | 66 |
| C/C=C/NO/C=N\C=O | 132 |

---

| isomer | energy |
|---|---|
| OB1COC(CCF)O1 | 0 |
| OB1COCC(CF)O1 | 19 |
| OB(O)CO/C=C/CF | 30 |